Easiest reactions found, calculated (electronic energies, gas phase; reactants and products apart; closed-shell steps only; from a machine-learned potential)

Start: NCC(S)C(=S)CO
  NC[C@H](S)[C@@H](S)C=O   ΔE -4 ± 1 kcal/mol; activation energy 34 ± 1 kcal/mol
  C=N.OC/C(S)=C\S   ΔE 28 ± 1 kcal/mol; activation energy 35 ± 1 kcal/mol
  NC[C@H]1S[C@]1(S)CO   ΔE 1 ± 1 kcal/mol; activation energy 39 ± 1 kcal/mol
  NC/C(S)=C(\S)CO   ΔE 2 ± 1 kcal/mol; activation energy 46 ± 1 kcal/mol
  NCC(S)/C(S)=C\O   ΔE -1 ± 1 kcal/mol; activation energy 57 ± 1 kcal/mol
  OC[C@H]1SNC[C@@H]1S   ΔE -2 ± 1 kcal/mol; activation energy 69 ± 1 kcal/mol

* * *

Start: C=C1OCN=C=C1F
  C=C=C(F)C#N.C=O   ΔE -11 ± 1 kcal/mol; activation energy 25 ± 1 kcal/mol
  C=[N+]=C=C(F)C(=C)[O-]   ΔE 26 ± 2 kcal/mol; activation energy 37 ± 2 kcal/mol
  CC1=C(F)[C]N=CO1   ΔE -8 ± 1 kcal/mol; activation energy 59 ± 1 kcal/mol

* * *

Start: O[C@H](C[C@H]1CO1)[C@H](O)C1CC1
  O=CCC[C@@H](O)[C@H](O)C1CC1   ΔE -22 ± 1 kcal/mol; activation energy 62 ± 2 kcal/mol
  CC(=O)C[C@@H](O)[C@H](O)C1CC1   ΔE -30 ± 1 kcal/mol; activation energy 66 ± 2 kcal/mol
  CCCC(=O)[C@H](O)C[C@H]1CO1   ΔE -20 ± 1 kcal/mol; activation energy 82 ± 1 kcal/mol
  O=CC1CC1.OCCC1CO1   ΔE 16 ± 1 kcal/mol; activation energy 102 ± 1 kcal/mol

* * *

Start: C[Si@H]1C=N[C@@H](C=N)C1
  C[SiH]1C=N/C(=C\N)C1   ΔE -6 ± 1 kcal/mol; activation energy 65 ± 1 kcal/mol
  C[Si@H]1C=N[C@]2(CN2)C1   ΔE 11 ± 1 kcal/mol; activation energy 69 ± 2 kcal/mol
  C[SiH](C=N)CC=C=N   ΔE 21 ± 1 kcal/mol; activation energy 85 ± 1 kcal/mol
  C[C@H]1N[Si@H]2C=N[C@@H]1C2   ΔE -12 ± 1 kcal/mol; activation energy 95 ± 1 kcal/mol
  C#N.C[SiH]1C=NCC1   ΔE 11 ± 1 kcal/mol; activation energy 99 ± 1 kcal/mol

* * *

Start: CC(=S)P(C)C.CN1CN1CS
  C.CN1CN1CSC(=S)P(C)C   ΔE -8 ± 1 kcal/mol; activation energy 76 ± 1 kcal/mol

* * *

Start: O=C([O-])CC(=O)c1ccccc1
  C=C([O-])OC(=O)c1ccccc1   ΔE 21 ± 1 kcal/mol; activation energy 35 ± 1 kcal/mol
  O=C(/C=C(\[O-])O)c1ccccc1   ΔE 5 ± 1 kcal/mol; activation energy 40 ± 1 kcal/mol